Calculated relative energies of isomers, eV (gas phase, no zero-point energy; best shapes found; machine-learned potential, ±0.02 eV)

| isomer | energy |
|---|---|
| C=C(C)/C(=C/CC)N(C)[SiH3] | 0.00 |
| CCC1CC(C)=C1N(C)[SiH3] | 0.11 |
| C=C=C(C(C)CC)N(C)[SiH3] | 0.62 |

| isomer | energy |
|---|---|
| CSC(C)(NC=O)C(=N)S | 0.00 |
| CS[C@]1(C)N=CON[C@@H]1S | 1.88 |
| CS[C@]1(C)N=CO[NH2+][C@@H]1[S-] | 2.73 |

| isomer | energy |
|---|---|
| C=CSC(=O)C(F)=S | 0.00 |
| O=C(CC=S)C(F)=S | 0.21 |
| O=C1SC1(F)CC=S | 0.46 |
| C=CSSC(F)=C=O | 0.84 |

| isomer | energy |
|---|---|
| CCC1CCCCN1 | 0.00 |
| C=NC(CC)CCC | 0.68 |
| C=[NH+][C-](CC)CCC | 2.01 |